Isomers by computed energy, kJ/mol (gas phase, no zero-point energy; best shapes found; from a machine-learned potential, ±3 kJ/mol)

| isomer | energy |
|---|---|
| CC1=C(C)C(Cl)C(Cl)=C1F | 0 |
| C/C=C(\C)C(F)(Cl)C#CCl | 184 |
| C=C[C@@]1(C)/C(=C/Cl)[C@]1(F)Cl | 186 |
| C=C[C@@]1(C)/C(=C/Cl)[C@@]1(F)Cl | 187 |